[R]C(=O)CC(=O)O (loss of water): calculated barriers against R (gas phase, no zero-point energy; products apart; closed-shell steps only; lowest routes found)

R = 2-thienyl: O=C(O)CC(=O)c1cccs1 → O.O=C=CC(=O)c1cccs1

R,barrier / kcal/mol,reaction energy / kcal/mol
4-aminophenyl,68.2 ± 0.9,31.7 ± 0.9
trifluoromethoxy,71.5 ± 0.8,29.8 ± 0.8
methoxycarbonyl,72.3 ± 0.4,26.9 ± 0.4
chloromethyl,72.7 ± 0.6,30.0 ± 0.6
propargyl,72.7 ± 0.4,29.9 ± 0.4
propynyl,72.8 ± 0.4,29.4 ± 0.4
oxiranyl,72.9 ± 0.4,27.4 ± 0.4
dimethylphosphino,72.9 ± 0.6,30.3 ± 0.6
2-thienyl,73.4 ± 0.8,30.8 ± 0.8
methoxymethyl,73.5 ± 0.4,28.6 ± 0.4
ethyl,74.5 ± 0.3,30.3 ± 0.3
dimethylamino,77.5 ± 0.6,34.8 ± 0.6